Isomers by computed energy, kcal/mol (gas phase, no zero-point energy; best shapes found; ±0.7 kcal/mol)

isomer,energy
C=C(C)/C(C)=C/NC(C)N,0.0
CC(C)=C(C)C(N)CC=N,2.7
CC(C)=C(C)[C@@H]1C[C@H](N)N1,9.0

---

isomer,energy
N[C@@H](O)C/C=C1\CO[C@H](O)C1,0.0
NC(O)C/C=C(\CO)CC=O,7.8
NC(O)C/C=C(/C=C/O)CO,12.6

---

isomer,energy
C=C1NC(=S)N1C,0.0
C=C=[N+](C)C(=N)[S-],35.8
C=C=[NH+]/C([S-])=N/C,38.7

---

isomer,energy
O=c1occs1,0.0
O=c1ccso1,9.2
O=C1OC1C=S,41.5
O=C([O-])C1C=[S+]1,64.8

---

isomer,energy
CCC1CC=C(Br)CC1=O,0.0
CCC1=C(O)CC(Br)=CC1,7.5
CCC1CC=C(Br)C=C1O,9.3
CC[C@@H]1C[C@@H]2[C@H](Br)[C@@H]2C1=O,12.4
CC/C=C/C=C(/Br)CC=O,23.8
CCCC/C=C(/Br)C=C=O,25.2
CC[C@@H]1C=C[C@@]2(Br)C[C@@]12O,26.5

---

isomer,energy
CC(=O)NOC(C)=O,0.0
CC(=N)OOC(C)=O,35.1
C=C1NC(C)(O)OO1,50.0